Hydrogen shift, calculated (electronic energies, gas phase; closed-shell steps only; machine-learned potential, ±0.8 kcal/mol)

barrier, reaction energy in kcal/mol
C=Cc1cc(=O)[nH]c(=O)[nH]1 | C=CC1=CC(=O)[NH2+]C([O-])=N1 | 85.3 | 43.7
C#Cc1cc(=O)[nH]c(=O)[nH]1 | C#CC1=CC(=O)[NH2+]C([O-])=N1 | 85.4 | 45.8
O=c1cc(CO)[nH]c(=O)[nH]1 | O=C1CC(CO)=[NH+]C([O-])=N1 | 85.5 | 41.1
O=c1cc(C2CO2)[nH]c(=O)[nH]1 | O=C1C=C(C2CO2)N=C([O-])[NH2+]1 | 85.3 | 44.9
CC#Cc1cc(=O)[nH]c(=O)[nH]1 | CC#CC1=[NH+]C([O-])=NC(=O)C1 | 85.5 | 42.4
O=c1cc(Cc2ccccc2)[nH]c(=O)[nH]1 | O=C1C=C(Cc2ccccc2)N=C([O-])[NH2+]1 | 85.1 | 45.2